Calculated reactions, lowest barriers found (gas phase, no zero-point energy; reactants and products apart; closed-shell steps only)

CC=C=C=C1CCOC1(C)N

| product | barrier (kcal/mol) | reaction energy (kcal/mol) |
|---|---|---|
| C/C=C/C#CCCOC(C)=N | 49.8 ± 0.8 | -5.1 ± 0.8 |
| CC=C=C=C(CCO)C(C)=N | 54.9 ± 0.8 | 3.0 ± 0.8 |
| C=C1OCCC1=C=C=CC.N | 75.3 ± 0.8 | 16.6 ± 0.8 |
| CC=C=C=CCCOC(C)=N | 79.5 ± 0.8 | 5.4 ± 0.8 |


C=C(C)OF.C=NCC(O)O

| product | barrier (kcal/mol) | reaction energy (kcal/mol) |
|---|---|---|
| C=[N+](/C=C(/C)[O-])CC(O)O.F | 13.3 ± 2.2 | -78.6 ± 0.8 |


CC(=N)ON.C[C@H]1O[C@@]1(N)O

| product | barrier (kcal/mol) | reaction energy (kcal/mol) |
|---|---|---|
| CC(=N)ON.CC(O)C(N)=O | 1.8 ± 0.8 | -31.5 ± 0.8 |
| C[C@H]1O[C@@]1(N)O[C@](C)(N)ON | 27.1 ± 0.8 | -6.4 ± 0.8 |


C/N=C(/Cl)C#N.O=COCS

| product | barrier (kcal/mol) | reaction energy (kcal/mol) |
|---|---|---|
| C=NC(Cl)(C#N)OCOCS | 55.8 ± 0.8 | 14.7 ± 0.8 |